Substituent effects on [R]C(O)CC(C)(C)C (loss of water), calculated (electronic energies, gas phase; products apart; closed-shell steps only; lowest routes found; from a machine-learned potential)

R = bromo: CC(C)(C)CC(O)Br → CC(C)(C)/C=C/Br.O

barrier, reaction energy (kcal/mol)
R = allyl, 71.2 ± 0.4, 13.3 ± 0.4
R = isopropyl, 68.4 ± 0.4, 10.8 ± 0.4
R = phenyl, 68.9 ± 0.5, 8.9 ± 0.5
R = fluoromethyl, 72.7 ± 0.6, 13.3 ± 0.6
R = bromo, 77.0 ± 0.6, 15.6 ± 0.6
R = H, 70.7 ± 0.3, 10.5 ± 0.3
R = methyl, 69.0 ± 0.3, 11.4 ± 0.3